Computed reactions, easiest found (gas phase, electronic energies; products apart; closed-shell steps only; machine-learned potential)

Start: CS[C@](O)(CBr)[C@@H](C)F
→ CC(F)C(=O)CBr.CS: Ea = 48 ± 1 kcal/mol, ΔE = 13 ± 1 kcal/mol
→ CBr.CSC(=O)C(C)F: Ea = 83 ± 1 kcal/mol, ΔE = 3 ± 1 kcal/mol
Start: CC[C@H](N)[C@@H](N)C(C)=O
→ C/C(O)=C/N.CCC=N: Ea = 38 ± 1 kcal/mol, ΔE = 26 ± 1 kcal/mol
→ CCC([NH3+])/C(N)=C(\C)[O-]: Ea = 61 ± 1 kcal/mol, ΔE = 40 ± 1 kcal/mol
→ CC[C@H](N)[C@H]1N[C@@]1(C)O: Ea = 65 ± 1 kcal/mol, ΔE = 20 ± 1 kcal/mol
→ CCC(N)/C(N)=C(/C)O: Ea = 71 ± 1 kcal/mol, ΔE = 12 ± 1 kcal/mol
→ C.CC[C@@H]1NC(=O)[C@@H]1N: Ea = 89 ± 1 kcal/mol, ΔE = 11 ± 1 kcal/mol
Start: C/N=C(\Cl)CF
→ CN/C(Cl)=C/F: Ea = 68 ± 1 kcal/mol, ΔE = 11 ± 1 kcal/mol
→ CN1CC1(F)Cl: Ea = 83 ± 2 kcal/mol, ΔE = 19 ± 1 kcal/mol
→ C=N/C(Cl)=C/F.[H][H]: Ea = 88 ± 1 kcal/mol, ΔE = 40 ± 1 kcal/mol
→ C=NC(=C)Cl.F: Ea = 90 ± 1 kcal/mol, ΔE = 14 ± 1 kcal/mol
Start: OC1(S)CCC=N1
→ OC1([S-])CCC=[NH+]1: Ea = 32 ± 1 kcal/mol, ΔE = 16 ± 1 kcal/mol
→ O.S=C1CCC=N1: Ea = 41 ± 1 kcal/mol, ΔE = 11 ± 1 kcal/mol
→ O=C1CCC=N1.S: Ea = 44 ± 1 kcal/mol, ΔE = 5 ± 1 kcal/mol
→ O.SC1=NC=CC1: Ea = 61 ± 1 kcal/mol, ΔE = 12 ± 1 kcal/mol
→ OC1CCC(S)=N1: Ea = 64 ± 1 kcal/mol, ΔE = -3 ± 1 kcal/mol
→ CC/C=N\C(O)=S: Ea = 71 ± 1 kcal/mol, ΔE = 3 ± 1 kcal/mol